Substituent effects on [R]NC(=O)Nc1ccc(OC)cc1, computed (gas phase, no zero-point energy; products apart; lowest routes found; ±0.04 eV)

R = oxiranyl: COc1ccc(NC(=O)NC2CO2)cc1 → COc1ccc(N=C=O)cc1.NC1CO1

| R | barrier (eV) | reaction energy (eV) |
|---|---|---|
| oxiranyl | 2.00 | 0.80 |
| H | 2.04 | 0.84 |
| fluoro | 2.13 | 0.85 |
| 4-pyridyl | 2.13 | 0.80 |
| mercapto | 2.15 | 0.99 |